Easiest reactions found, calculated (gas phase, electronic energies; products apart; closed-shell steps only; machine-learned potential)

**CCCSCC(O)/N=C\N**

| product | reaction energy (kcal/mol) | barrier (kcal/mol) | kind |
|---|---|---|---|
| CCCSC/C=N/C=N.O | 19.8 ± 0.7 | 35.5 ± 0.7 | loss of water |
| CCCSCC=O.N=CN | 15.6 ± 0.7 | 42.6 ± 0.7 |  |
| CCCSC/C=N/C(N)O | 9.3 ± 0.7 | 70.0 ± 0.7 | [1,3] shift of a group |
| CCCSCC(O)N[C]N | 28.0 ± 0.7 | 74.9 ± 0.7 | [1,2] hydrogen shift |
| CC[C@H]1SC[C@H](O)N[C@H]1N | -6.6 ± 0.7 | 76.4 ± 0.7 |  |

**CC1(C[SiH3])CC=CN1**

| product | reaction energy (kcal/mol) | barrier (kcal/mol) | kind |
|---|---|---|---|
| C/C(=C\[SiH3])CCC=N | 10.5 ± 0.6 | 59.8 ± 0.6 |  |
| C=C(C[SiH3])CCC=N | 11.4 ± 0.6 | 69.3 ± 0.6 |  |
| CC(/C=C\C=N)C[SiH3] | 10.8 ± 0.6 | 71.1 ± 0.6 |  |
| CC1(C[SiH3])C=CC=N1.[H][H] | 26.4 ± 0.6 | 71.2 ± 0.6 | loss of hydrogen |
| C.[SiH3]CC1=NC=CC1 | 9.8 ± 0.6 | 83.5 ± 2.1 | loss of methane |
| CC1=NC=CC1.C[SiH3] | 10.8 ± 0.6 | 91.8 ± 0.6 |  |

**O=C(NS)C(O)O**

| product | reaction energy (kcal/mol) | barrier (kcal/mol) | kind |
|---|---|---|---|
| O[C@H]1O[C@@]1(O)NS | 30.7 ± 0.5 | 40.7 ± 0.5 |  |
| O.[O-]/C(=C\O)N=[SH+] | 38.7 ± 0.5 | 42.4 ± 0.5 | loss of water |
| O.O=CC(=O)NS | 14.2 ± 0.5 | 45.5 ± 0.5 | loss of water |
| O=CNS.O=CO | 7.2 ± 0.5 | 76.4 ± 0.5 | loss of formic acid |
| O=C(O)C(=O)NS.[H][H] | 15.4 ± 0.5 | 86.6 ± 0.5 | loss of hydrogen |